Isomers, calculated energies in kJ/mol (gas phase, no zero-point energy; best shapes found)

isomer,energy
C/N=C1\C[C@@H](C)SC[C@H]1C,0
CN[C@]12C[C@@]1(C)SC[C@H]2C,53 ± 3
C=C[C@@]1(NC)C[C@@]1(C)SC,151 ± 3
CCCSC1(C)C/C1=N/C,166 ± 3
CN[C@]1([C@H](C)CS)C=C1C,227 ± 3

isomer,energy
CC1(C)CCCCC1O,0
CC(C)CCCCC=O,53 ± 2
CC(C)CCC/C=C/O,88 ± 2

isomer,energy
CNOC(C)C(/C=C/P)=N\O,0
CNOC(C)C(/C=C/P)=[NH+]/[O-],21 ± 3
CNOC(C)C(=C=CP)NO,103 ± 3
C[N-]OC(C)C(/C=C/P)=[NH+]\O,199 ± 9

isomer,energy
NC1CC(=C=O)C=CO1,0
N=CCC(=C=O)CC=O,45 ± 3
N=CCC(=C=O)/C=C\O,48 ± 3
CC(=C=O)/C=C\OC=N,55 ± 3
N/C=C/C(=C=O)/C=C\O,59 ± 3
O=C1NC2CC1=CCO2,66 ± 3
OC1=C2C=COC(C2)N1,140 ± 3
N[C@H]1CC2=C[C@H](O1)C2=O,252 ± 3

isomer,energy
CC1(C)SC(=O)C1C=S,0
CC1(C)SC(O)=C1C=S,8 ± 3
CC(C)(S)C1=CSC1=O,30 ± 3
CC(=O)/C(C=S)=C(\C)S,30 ± 3
CC(C)(S)C(=C=O)C=S,39 ± 3
CC1(C)SC(S)C1=C=O,70 ± 3

isomer,energy
CC(C)=CCC(C)(C)C,0
CC(C)/C=C/C(C)(C)C,6 ± 2
C=C(C(C)C)C(C)(C)C,17 ± 2
CC(C)=C(C)C(C)(C)C,36 ± 2
CC(C)(C)C1CC1(C)C,44 ± 2

isomer,energy
CC(C=N)C=O,0
CC1=CNOC1,158 ± 2
CC1[C]NOC1,240 ± 2

isomer,energy
NC(=O)C=O,0
N=C(O)C=O,45 ± 2
N=C1OC1O,174 ± 2

isomer,energy
NS[C@]12C=CCC[C@@]1(N)C2,0
N=[S+][C-]1C=CCCC(N)C1,39 ± 3
NSC1=C=CCCC(N)C1,87 ± 3

isomer,energy
CN1[C@H]2C=C(F)[C@@H]1CC2,0
CN1[C@H]2C(F)=CCC[C@H]21,20 ± 3
C=CC1CC(F)=CN1C,26 ± 3
C[NH+]1C2C=C(F)C1C[CH-]2,291 ± 3